Loss of carbon monoxide: 4 computed examples (gas phase, electronic energies; products apart; closed-shell steps only; from a machine-learned potential)

(barrier, reaction energy; kcal/mol)
C/C=C/C(C)OC=O>>C/C=C/C(C)O.[C-]#[O+]  72 ± 1  12 ± 1
O=C(Cl)C1(F)CC1>>FC1(Cl)CC1.[C-]#[O+]  91 ± 1  12 ± 1
C=CC[C@@H]1C(=O)N[C@H]1CCl>>C=CCCC(=N)CCl.[C-]#[O+]  86 ± 2  12 ± 1
CC12NC3[BH-](C1=O)[O+]32>>Cc1[nH+]c[bH-]o1.[C-]#[O+]  3 ± 1  -60 ± 1